Calculated reaction energies (gas phase, electronic energies; products apart)

product, reaction energy (kJ/mol)

**FC1CC(CCS)=CCO1**
C=CC(=C)CCS.O=CF	+75 ± 3
F[C@@H]1C[C@@]2(CCO1)CCS2	-16 ± 3
F[C@@H]1C[C@@H]2CCS[C@H]2CO1	-59 ± 3
F[C@@H]1CC2(CC2)[C@@H](S)CO1	+24 ± 3
OC/C=C(\C=C\F)CCS	+95 ± 3

---

**CC1CCC1=C=CO**
CC1CC/C1=C\C=O	-105 ± 1
C=CCCC#CCO	+2 ± 1
CCC(C)C#CC=O	-55 ± 1
CCCCC#CC=O	-50 ± 1
C#CC1=CCC1C.O	+56 ± 1

---

**OC1=N[C]C(F)([SiH3])C1**
OC1=N[C@@H]2[SiH2][C@]2(F)C1	-179 ± 2
C=C(O)N=C=C(F)[SiH3]	-78 ± 2
O=C1CC(F)([SiH3])[C]N1	-130 ± 2

---

**C/N=N/C1C(C)=C1O**
C=C=C(O)/C=N/NC	-52 ± 2
CC1=CC1=O.CN=N	+34 ± 2
C/N=N/[C@@H]1C(=O)[C@H]1C	-56 ± 2